Computed reactions, easiest found (gas phase, electronic energies; reactants and products apart; ±0.8 kcal/mol)

{
 "reactant": "O/C=C\\C1CO1.c1c[nH]cn1",
 "reactions_kcal_mol": [
  {
   "product": "O=C[C@H]([C@@H]1CN=CN1)[C@@H]1CO1",
   "reaction_energy": -6.3,
   "barrier": 36.4,
   "type": "addition"
  },
  {
   "product": "O/C(=C\\[C@H]1CO1)[C@@H]1N=CCN1",
   "reaction_energy": 3.0,
   "barrier": 59.2,
   "type": "addition"
  }
 ]
}

* * *

{
 "reactant": "O/C=C/OC(F)(F)F.O=CO",
 "reactions_kcal_mol": [
  {
   "product": "O=CCOC(F)(F)F.O=CO",
   "reaction_energy": -9.0,
   "barrier": 12.1
  },
  {
   "product": "O=CC(OC(F)(F)F)C(O)O",
   "reaction_energy": -11.5,
   "barrier": 23.6,
   "type": "addition"
  },
  {
   "product": "OC(O)O/C=C/OC(F)(F)F",
   "reaction_energy": 0.3,
   "barrier": 36.4,
   "type": "addition"
  },
  {
   "product": "O.O=CO/C=C/OC(F)(F)F",
   "reaction_energy": 1.2,
   "barrier": 43.9
  },
  {
   "product": "O=COC(CO)OC(F)(F)F",
   "reaction_energy": -17.6,
   "barrier": 44.9,
   "type": "addition"
  },
  {
   "product": "O=CC(OCO)OC(F)(F)F",
   "reaction_energy": -1.0,
   "barrier": 57.5,
   "type": "addition"
  }
 ]
}

* * *

{
 "reactant": "C1CC1C1CN1.COC1=CSC1",
 "reactions_kcal_mol": [
  {
   "product": "COC1(N2CC2C2CC2)CSC1",
   "reaction_energy": -22.3,
   "barrier": 54.9,
   "type": "addition"
  }
 ]
}

* * *

{
 "reactant": "C[C@H]1N(O)[C@@]1(F)C#N",
 "reactions_kcal_mol": [
  {
   "product": "CC(N=O)C(F)=C=N",
   "reaction_energy": 21.9,
   "barrier": 44.7
  },
  {
   "product": "C=CN(O)C(F)=C=N",
   "reaction_energy": 23.9,
   "barrier": 60.1
  },
  {
   "product": "CC1=NC1(F)C#N.O",
   "reaction_energy": -21.4,
   "barrier": 65.6,
   "type": "loss of water"
  }
 ]
}

* * *

{
 "reactant": "C#CC(=O)C=O.O=C1C=C1CS",
 "reactions_kcal_mol": [
  {
   "product": "O=CC(=O)C1=CC2C(CS)=C2O1",
   "reaction_energy": -10.4,
   "barrier": 28.7,
   "type": "[4+2] cycloaddition"
  },
  {
   "product": "C=C(OC1=C=C1CS)C(=O)C=O",
   "reaction_energy": 1.6,
   "barrier": 54.3,
   "type": "addition"
  }
 ]
}

* * *

{
 "reactant": "CS/C=C/O.O=[O+][O-]",
 "reactions_kcal_mol": [
  {
   "product": "CS[C@H]1OOO[C@@H]1O",
   "reaction_energy": -59.2,
   "barrier": 0.7,
   "type": "[3+2] cycloaddition"
  },
  {
   "product": "CSC(C=O)OOO",
   "reaction_energy": -50.8,
   "barrier": 4.5,
   "type": "addition"
  }
 ]
}